Calculated start, saddle point and product (gas phase, no zero-point energy; ±1.8 kJ/mol)

CC/C=C(\F)CC → CC=C=CCC.F (loss of hydrogen fluoride)

Start (Å)
C -2.14 0.52 1.71
C -1.30 1.42 0.80
C -0.67 0.65 -0.31
C 0.64 0.42 -0.45
F 1.50 0.93 0.46
C 1.33 -0.38 -1.49
C 1.98 -1.64 -0.92
H -1.52 -0.25 2.17
H -2.92 0.02 1.14
H -2.61 1.09 2.50
H -0.52 1.92 1.39
H -1.93 2.20 0.38
H -1.31 0.21 -1.06
H 2.09 0.25 -1.96
H 0.60 -0.64 -2.26
H 1.23 -2.29 -0.48
H 2.71 -1.38 -0.15
H 2.50 -2.19 -1.70

Saddle point (Å), 301 kJ/mol above the start
C -1.32 0.73 2.17
C -1.20 1.48 0.85
C -1.02 0.52 -0.29
C 0.08 0.12 -0.87
F 1.52 1.12 0.14
C 1.06 -0.47 -1.64
C 1.44 -1.91 -1.39
H -0.40 0.19 2.37
H -2.15 0.03 2.16
H -1.48 1.44 2.99
H -0.34 2.14 0.86
H -2.10 2.07 0.67
H -1.90 0.03 -0.71
H 1.73 0.31 -0.90
H 1.11 -0.11 -2.66
H 0.74 -2.60 -1.86
H 1.46 -2.12 -0.32
H 2.43 -2.11 -1.79

Product (Å), 89 kJ/mol from the start
C -1.39 0.73 2.17
C -1.14 1.33 0.79
C -1.27 0.29 -0.29
C -0.29 -0.15 -1.04
F 2.30 1.16 0.12
C 0.69 -0.60 -1.78
C 1.55 -1.79 -1.44
H -0.65 -0.03 2.40
H -2.38 0.28 2.23
H -1.33 1.51 2.94
H -0.15 1.77 0.75
H -1.86 2.12 0.60
H -2.26 -0.14 -0.45
H 1.66 0.73 -0.40
H 0.89 -0.09 -2.72
H 1.45 -2.55 -2.21
H 1.26 -2.21 -0.49
H 2.60 -1.50 -1.40

Changing bonds at start, saddle and product (Å; atoms numbered as listed): C4–F5 1.36, 2.02, 3.13; C6–H14 1.09, 1.27, 2.15; F5–H14 2.59, 1.34, 0.93


C[C@@H]1C[C@@H]1P → C=CCCP

Start (Å)
C 0.19 1.59 -0.24
C -0.36 0.29 -0.77
C -1.44 -0.43 -0.02
C -0.06 -1.03 -0.09
P 0.97 -1.23 1.42
H -0.39 2.42 -0.63
H 0.13 1.62 0.85
H 1.23 1.73 -0.52
H -0.42 0.23 -1.85
H -2.23 -0.91 -0.57
H -1.74 0.00 0.93
H 0.03 -1.88 -0.76
H 2.03 -1.94 0.81
H 1.67 -0.00 1.38

Saddle point (Å), 254 kJ/mol above the start
C 0.30 1.67 -0.18
C -0.31 0.47 -0.81
C -1.29 -0.32 -0.07
C -0.02 -1.13 0.01
P 0.61 -1.42 1.79
H -0.42 2.48 -0.11
H 0.61 1.43 0.85
H 1.17 2.02 -0.73
H -0.22 0.31 -1.88
H -2.08 -0.82 -0.63
H -1.63 0.10 0.87
H 0.10 -1.89 -0.75
H 1.86 -1.91 1.35
H 0.93 -0.51 0.22

Product (Å), -28 kJ/mol from the start
C -0.24 2.09 -0.42
C -0.12 0.86 -0.91
C -0.82 -0.35 -0.36
C 0.15 -1.47 0.04
P 1.25 -1.15 1.49
H -0.86 2.29 0.45
H 0.27 -0.60 2.34
H 0.28 2.92 -0.86
H 0.51 0.69 -1.77
H -1.49 -0.75 -1.13
H -1.43 -0.07 0.49
H -0.41 -2.38 0.27
H 1.73 0.12 1.09
H 0.80 -1.72 -0.80

Changing bonds at start, saddle and product (Å; atoms numbered as listed): C1–H7 1.09, 1.10, 3.89; C2–C4 1.51, 1.82, 2.53; P5–H14 1.41, 1.84, 2.40; C4–H14 2.49, 1.15, 1.09; P5–H7 3.03, 3.00, 1.41